Calculated reactions (electronic energies, gas phase; products apart)

reactant: C[N:1]1N=C2CO[CH:2]21
product: C/[N:1]=N/C1=[CH:2]OC1
bonds: broken N1–C2
barrier: 0.67 ± 0.02 eV
reaction energy: -1.39 ± 0.02 eV

reactant: C[N:1]1[N:2]=[C:3]2CO[CH:4]12
product: C/[N:1]=[CH:4]/OC[C:3]#[N:2]
bonds: broken N1–N2, C3–C4
barrier: 1.09 ± 0.09 eV
reaction energy: -3.66 ± 0.02 eV

reactant: C[N:1]1N=C2[CH2:2][O:3][CH:4]21
product: C/[N:1]=N/C(=[CH2:2])[CH:4]=[O:3]
bonds: broken N1–C4, C2–O3
barrier: 1.26 ± 0.09 eV
reaction energy: -2.46 ± 0.02 eV

reactant: C[N:1]1[N:2]=[C:3]2[CH2:4][O:5][CH:6]12
product: C/[N:1]=[CH:6]/[C:3]#[N:2].[CH2:4]=[O:5]
bonds: broken N1–N2, C3–C4, O5–C6
barrier: 1.27 ± 0.03 eV
reaction energy: -2.67 ± 0.02 eV